Isomers by computed energy, kJ/mol (gas phase, electronic energies; best shapes found; machine-learned potential, ±2 kJ/mol)

CCNC(C=N)C(N)=O < CC(NCC=N)C(N)=O < CC(N/C=C/N)C(N)=O < CC(=N)C(N)(O)/C=C\N < CC(N/C=C/N)C(=N)O < CCNC(C=N)C(=N)O < C[C@H]1N[C@H](C=N)[C@@]1(N)O
0, 3, 8, 39, 63, 64, 111

FC(=S)C1=CCCC1 < FC1CCC=C1C=S < FC1CCC(=C=S)C1 < FC1CCCC1=C=S < F/C=C\CCC#CS < C=CCC(F)C#CS
0, 25, 47, 49, 182, 190

CN[C@H]1[C@@H](C)CO[C@@H]1C < C=C(C)[C@H](NC)[C@@H](C)O < CN[C@@H]1[C@@H](C)OC1(C)C
0, 28, 38

CC(F)C1=NC=CC1 < C=C1CC(F)C(=C)N1 < C#C/N=C(/C)C(C)F < C=C1N[C]CCC1F < C#CNC(=C)C(C)F
0, 17, 146, 162, 168

CO/C=C/C=C/C[SiH3] < COC/C=C/C=C\[SiH3] < COC[C@H]1C=C[C@H]1[SiH3] < COCC/C=C\C=[SiH2]
0, 25, 70, 97

CC1=CCC=C1C=N < CC1=C2CNC2C=C1 < CC1=CCC2NC=C12 < CC1=C2[CH-][NH+]=C2CC1 < CC1=CC[C@H]2N[C][C@H]12
0, 150, 153, 313, 375

C=C(C)NC(C)=O < CC(=O)N=C(C)C < C=C(C)/N=C(\C)O < C=C(C)NC(=C)O < C=C1CC(C)(O)N1 < C=C([O-])[NH+]=C(C)C
0, 9, 44, 102, 106, 148

C[C@@]1([Si@@H](O)F)C=CC1 < CC1=C[C@H](F)C[Si@@H]1O < C[C@@H]1C[C@@H](F)[C@H]1[SiH]=O < C[C@]12C[C@@H](F)[C@H]1[Si@@H]2O
0, 81, 250, 260

C/C=C/C=C(C)\C=C\C < CC/C=C1/C(C)=CC1C < CC1=C=CCCC(C)C1 ≈ C/C=C/C(C)=C=CCC
0, 51, 67, 67

ONC1=NCCS1 < O[NH+]1CCN=C1[S-] < ONC(=S)N1CC1 < O/N=C(\[S-])[NH+]1CC1 < O=NC(S)N1CC1
0, 63, 94, 145, 208